Calculated reaction path (gas phase, electronic energies; ±2 kJ/mol)

C[C@H]1[C@H](S)C[C@H]1Br → Br.C[C@@H]1C=C[C@H]1S (loss of hydrogen bromide)

Reactant (Å):
C 1.340 1.317 -0.614
C 0.471 0.086 -0.535
C 0.073 -0.480 0.844
S 1.208 -1.709 1.511
C -1.277 -0.909 0.235
C -1.033 0.109 -0.891
Br -1.896 1.814 -0.518
H 2.350 1.081 -0.281
H 0.944 2.112 0.015
H 1.397 1.689 -1.637
H 0.905 -0.724 -1.130
H -0.055 0.331 1.558
H 0.664 -1.799 2.731
H -2.172 -0.793 0.838
H -1.218 -1.925 -0.156
H -1.326 -0.143 -1.903

Transition state (Å), 244 kJ/mol above it:
C 1.180 1.449 -0.547
C 0.606 0.053 -0.518
C 0.220 -0.644 0.827
S 1.319 -2.014 1.225
C -1.132 -0.958 0.174
C -0.763 -0.284 -1.009
Br -2.318 1.903 -0.103
H 2.162 1.451 -0.075
H 0.516 2.133 -0.025
H 1.290 1.796 -1.574
H 1.252 -0.644 -1.078
H 0.152 0.051 1.661
H 0.731 -2.360 2.375
H -1.790 0.057 0.387
H -1.792 -1.805 0.301
H -1.259 -0.124 -1.955

Product (Å), at +97 kJ/mol:
C 1.157 1.334 -0.566
C 0.757 -0.127 -0.591
C 0.324 -0.766 0.773
S 1.384 -2.155 1.242
C -0.990 -1.075 0.096
C -0.640 -0.489 -1.060
Br -2.806 2.307 0.464
H 2.109 1.464 -0.052
H 0.405 1.934 -0.052
H 1.264 1.722 -1.578
H 1.525 -0.731 -1.080
H 0.274 -0.047 1.589
H 0.736 -2.491 2.363
H -2.111 1.124 0.085
H -1.871 -1.599 0.440
H -1.144 -0.344 -2.006

Changing bonds at start, saddle and product (Å; atoms numbered as listed): C5–H14 1.09, 1.23, 2.47; C6–Br7 1.95, 2.83, 3.85; Br7–H14 2.95, 1.98, 1.42